Calculated start, saddle point and product (gas phase, no zero-point energy; from a machine-learned potential, ±2 kJ/mol)

C/N=C(\F)CC(C)C → C=C(F)NC.C=CC (loss of propene)

Reactant (Å):
C -1.176 -2.011 2.438
N -0.669 -0.742 1.940
C 0.223 -0.721 1.067
F 0.768 -1.860 0.550
C 0.789 0.510 0.440
C -0.023 0.976 -0.776
C 0.566 2.274 -1.313
C -0.075 -0.085 -1.868
H -2.188 -2.148 2.063
H -1.234 -1.954 3.522
H -0.571 -2.868 2.150
H 1.819 0.311 0.139
H 0.790 1.293 1.195
H -1.039 1.169 -0.425
H -0.030 2.654 -2.142
H 1.582 2.110 -1.679
H 0.605 3.042 -0.541
H 0.933 -0.338 -2.202
H -0.552 -1.001 -1.522
H -0.634 0.282 -2.728

Transition state (Å), 260 kJ/mol above it:
C -0.094 -0.952 2.713
N -0.370 -0.971 1.279
C 0.602 -1.314 0.456
F 1.850 -1.462 0.963
C 0.469 -1.130 -0.904
C 0.234 0.944 -0.975
C -0.504 1.386 0.136
C -0.379 1.008 -2.351
H 0.680 -0.234 2.982
H 0.229 -1.939 3.036
H -1.013 -0.698 3.232
H 1.326 -1.311 -1.534
H -0.502 -1.349 -1.321
H 1.303 1.118 -0.945
H -1.541 1.663 -0.022
H -0.682 0.100 0.878
H 0.010 1.922 0.924
H -1.426 0.708 -2.318
H -0.341 2.034 -2.720
H 0.139 0.372 -3.067

Product (Å), at 137 kJ/mol:
C 0.633 -0.831 2.357
N 0.208 -1.381 1.076
C 1.189 -1.861 0.238
F 2.048 -2.654 0.898
C 1.331 -1.680 -1.073
C -0.609 1.588 -0.704
C -1.314 1.724 0.421
C -1.206 1.513 -2.072
H 1.289 0.039 2.251
H 1.156 -1.595 2.924
H -0.253 -0.541 2.916
H 2.077 -2.234 -1.616
H 0.670 -1.010 -1.597
H 0.473 1.528 -0.640
H -2.394 1.788 0.401
H -0.413 -0.762 0.578
H -0.829 1.787 1.384
H -2.290 1.601 -2.033
H -0.817 2.308 -2.708
H -0.955 0.569 -2.558

Changing bonds at start, saddle and product (Å; atoms numbered as listed): C5–C6 1.53, 2.09, 3.82; C7–H16 1.09, 1.50, 2.65; N2–H16 5.13, 1.19, 1.01